Substituent effects on [R][SiH2]Cl with formic acid (addition), calculated (electronic energies, gas phase; relative to separate molecules; lowest routes found; from a machine-learned potential)

R = formyl: O=CO.O=C[SiH2]Cl → O=C[SiH](Cl)OCO

| R | barrier (kJ/mol) | reaction energy (kJ/mol) |
|---|---|---|
| acetamido | 105 ± 3 | -148 ± 3 |
| fluoromethyl | 112 ± 2 | -130 ± 2 |
| hydroxymethyl | 120 ± 2 | -131 ± 2 |
| methoxy | 125 ± 2 | -140 ± 2 |
| phenoxy | 131 ± 4 | -136 ± 4 |
| bromo | 132 ± 2 | -133 ± 2 |
| acetoxy | 132 ± 3 | -151 ± 3 |
| ethynyl | 139 ± 2 | -129 ± 2 |
| formyl | 141 ± 2 | -125 ± 2 |
| 4-cyanophenyl | 142 ± 4 | -130 ± 4 |
| 2-furyl | 142 ± 3 | -131 ± 3 |
| 4-pyridyl | 143 ± 3 | -132 ± 3 |
| dimethylphosphino | 150 ± 2 | -124 ± 2 |
| chloro | 151 ± 2 | -135 ± 2 |
| phenyl | 151 ± 3 | -134 ± 3 |
| 2-hydroxyethyl | 153 ± 2 | -137 ± 2 |
| H | 159 ± 1 | -127 ± 1 |
| allyl | 162 ± 2 | -129 ± 2 |